Isomers, calculated energies in kcal/mol (electronic energies, gas phase; best shapes found; from a machine-learned potential, ±0.8 kcal/mol)

isomer,energy
CC[C@H]1OC(=S)C[C@@H]1P(O)S,0.0
CC/C=C(/CC(=O)S)P(O)S,4.9
CC/C=C(/CC(O)=S)P(O)S,7.7
CC/C=C(/C(S)C=O)P(O)S,18.3

isomer,energy
CC[C@H](C)[C@@](C)([SiH3])C(=S)Br,0.0
C[C@@H]([SiH3])[C@@H](C)CCC(=S)Br,1.4
CC[C@H](C)[C@@]1(C)[SiH2][C@]1(S)Br,15.0